Isomers, calculated energies in kJ/mol (gas phase, no zero-point energy; best shapes found; ±2 kJ/mol)

| isomer | energy |
|---|---|
| CCC#CC(N)=C=C=O | 0 |
| CC=C=C=C(N)C=C=O | 18 |
| CC/C=C1/C(=N)C1=C=O | 66 |
| NC1=C(C2CC2)C1=C=O | 158 |
| CCC1=C=C(N)C1=C=O | 179 |

---

| isomer | energy |
|---|---|
| CC(C)(F)C#N | 0 |
| CC(C#N)CF | 7 |
| CC1(C)N=C1F | 167 |
| CC1(F)CC1=N | 173 |
| CC(C)=C=NF | 290 |